Computed activation energies (electronic energies, gas phase; closed-shell steps only; from a machine-learned potential)

Start: C=C(NN)C1(C)CCCC1

| product | barrier (kcal/mol) |
|---|---|
| C/C(=[NH+]\[NH-])C1(C)CCCC1 | 44.1 ± 0.7 |
| C/C(=N/N)C1(C)CCCC1 | 59.0 ± 0.7 |
| C/C(=[NH+]/[NH-])C1(C)CCCC1 | 73.1 ± 0.7 |
| C=C=NN.CC1CCCC1 | 108.2 ± 0.7 |

* * *

Start: FC/C=C(/F)C1=CC1

| product | barrier (kcal/mol) |
|---|---|
| F/C=C/C(F)=C1CC1 | 37.6 ± 0.6 |
| C=C/C(F)=C1/CC1F | 56.1 ± 0.6 |
| FC[C@H]1C(F)=C2C[C@@H]21 | 68.5 ± 0.6 |
| C=C=C(F)C1=CC1.F | 77.3 ± 0.6 |
| FCCC(F)=C1C=C1 | 89.2 ± 0.6 |

* * *

Start: C=CC(O)=C=NC

| product | barrier (kcal/mol) |
|---|---|
| C/N=C1\CC=C1O | 25.9 ± 0.5 |
| CC/C=C(/O)C#N | 42.2 ± 2.1 |
| C/C=C(\[O-])C#[N+]C | 45.2 ± 0.5 |
| C=N[C]/C(O)=C\C | 54.5 ± 0.6 |
| C=NC1=C(O)C1C | 56.3 ± 0.5 |

* * *

Start: C/C=C(\[C@H](C)CSC)[C@@H]1CN1

| product | barrier (kcal/mol) |
|---|---|
| C=[NH+][CH-]/C(=C/C)C(C)CSC | 41.4 ± 0.8 |
| CC/C(=C\C=N)C(C)CSC | 55.1 ± 2.1 |
| C/C=C(/C=N/C)C(C)CSC | 70.4 ± 0.8 |
| C[C@@H]1CSC[C@@H](C)C1[C@@H]1CN1 | 94.7 ± 0.8 |

* * *

Start: CCC(O)(CC)CO

| product | barrier (kcal/mol) |
|---|---|
| C/C=C(/CC)CO.O | 66.9 ± 0.3 |
| CCC(=CO)CC.O | 73.6 ± 0.3 |
| CC.CCC(=O)CO | 84.6 ± 0.3 |
| CCC(O)(C=O)CC.[H][H] | 92.2 ± 0.3 |

* * *

Start: N#C/C(C=O)=C\N

| product | barrier (kcal/mol) |
|---|---|
| N=C=C(C=N)C=O | 50.4 ± 0.5 |
| [C-]#[N+]/C(C=O)=C\N | 59.3 ± 0.5 |
| N=C=C=CN.[C-]#[O+] | 71.0 ± 0.5 |